Isomers by computed energy, eV (electronic energies, gas phase; best shapes found; from a machine-learned potential)

| isomer | energy |
|---|---|
| CCC(=O)C(C)(F)C=N | 0.00 |
| C/C=C(\O)C(C)(F)C=N | 0.37 ± 0.03 |
| C/C=C1\O[C@H](N)[C@]1(C)F | 0.57 ± 0.03 |

| isomer | energy |
|---|---|
| N/C=C/NC=S | 0.00 |
| NC1=CC(N)S1 | 0.29 ± 0.02 |
| N[C@@H]1N[C@H]1C=S | 1.01 ± 0.02 |
| N[C@H]1S[C@@H]2N[C@H]12 | 1.09 ± 0.02 |
| N[C@@H](S)[C@@H]1C=N1 | 1.50 ± 0.02 |

| isomer | energy |
|---|---|
| CN1CC(=O)[C@H](F)[C@]1(C)N | 0.00 |
| CNCC(=O)C(F)C(C)=N | 0.42 ± 0.03 |
| CNC/C(O)=C(\F)C(C)=N | 0.51 ± 0.03 |
| CN/C=C(/O)C(F)C(C)=N | 0.86 ± 0.03 |
| C=C1N[C@](O)(CNC)[C@H]1F | 1.12 ± 0.03 |

| isomer | energy |
|---|---|
| C=NCC(=C=O)C(=O)Cl | 0.00 |
| O=C(Cl)C12CN1CC2=O | 0.83 ± 0.03 |
| C=C(O)C1(C(=O)Cl)C=N1 | 1.12 ± 0.03 |
| O=C(Cl)C12CN1C=C2O | 1.72 ± 0.03 |

| isomer | energy |
|---|---|
| O=C1N[C@H]2C[C@@H]1C=C[C@H]2c1ccncc1 | 0.00 |
| NC(=O)[C@@H]1C=C[C@H](c2ccncc2)C=C1 | 0.39 ± 0.05 |
| NC(=O)[C@H]1[C@H]2C=C(c3ccncc3)C[C@H]21 | 0.73 ± 0.05 |

| isomer | energy |
|---|---|
| CC[C@@H]1C=C[C@H](CCl)C=C1 | 0.00 |
| CCC1=C[C@@H]2[C@H](C1)[C@@H]2CCl | 0.38 ± 0.03 |
| CC[C@H]1[C@H]2C=C(CCl)C[C@H]21 | 0.41 ± 0.03 |